Easiest reactions found, calculated (gas phase, no zero-point energy; products apart; closed-shell steps only)

# CCC(/N=N/C)=C(/C)O
- CC.CN=[N+]=C=C(C)[O-]: barrier 71.8 ± 0.7 kcal/mol, ΔE = 40.5 ± 0.6 kcal/mol  (loss of ethane)
- C.CCC(=C=O)/N=N/C: barrier 89.0 ± 0.6 kcal/mol, ΔE = 19.9 ± 0.6 kcal/mol  (loss of methane)

# FC/C(S)=N\CC[SiH3]
- FCC(=S)NCC[SiH3]: barrier 29.9 ± 0.6 kcal/mol, ΔE = -18.8 ± 0.6 kcal/mol  ([1,3] hydrogen shift)

# OC1(S)CNCNO1
- ONCNCC(O)=S: barrier 37.8 ± 0.6 kcal/mol, ΔE = 2.5 ± 0.6 kcal/mol
- O.S=C1CNCNO1: barrier 38.6 ± 0.6 kcal/mol, ΔE = 13.0 ± 0.6 kcal/mol  (loss of water)
- O=C(S)CNCNO: barrier 45.7 ± 0.6 kcal/mol, ΔE = 0.6 ± 0.6 kcal/mol
- O=C1CNCNO1.S: barrier 49.4 ± 0.6 kcal/mol, ΔE = 5.9 ± 0.6 kcal/mol  (loss of hydrogen sulfide)
- C=N.C=N.O=C(O)S: barrier 52.5 ± 2.1 kcal/mol, ΔE = -5.2 ± 0.6 kcal/mol
- O=NCNC[C-](O)[SH2+]: barrier 98.2 ± 0.6 kcal/mol, ΔE = 92.3 ± 0.6 kcal/mol
- O.O=NCNC[C]S: barrier 102.3 ± 0.6 kcal/mol, ΔE = 82.0 ± 0.6 kcal/mol  (loss of water)